Easiest reactions found, calculated (electronic energies, gas phase; reactants and products apart; closed-shell steps only)

{
  "reactant": "C=CCC(O)C#CCC",
  "reactions_kcal_mol": [
    {
      "product": "C=CCC(=C=CO)CC",
      "reaction_energy": 1.0,
      "barrier": 35.6,
      "error": 0.4,
      "type": "[3,3] sigmatropic shift"
    },
    {
      "product": "CCC#CC1CCCO1",
      "reaction_energy": -8.1,
      "barrier": 77.3,
      "error": 0.4
    },
    {
      "product": "C=CCC1O/C1=C/CC",
      "reaction_energy": 6.3,
      "barrier": 78.0,
      "error": 0.4
    },
    {
      "product": "C#CCC.C=CCC=O",
      "reaction_energy": 16.7,
      "barrier": 82.5,
      "error": 0.4
    },
    {
      "product": "C=CC.CCC#CC=O",
      "reaction_energy": 15.1,
      "barrier": 91.9,
      "error": 0.4,
      "type": "loss of propene"
    }
  ]
}
{
  "reactant": "C=C=N[C@@]1(N)NCC[C@H]1C",
  "reactions_kcal_mol": [
    {
      "product": "CC#N.CC1CCNC1=N",
      "reaction_energy": -20.4,
      "barrier": 12.8,
      "error": 0.7
    },
    {
      "product": "C=C=NC1=NCCC1C.N",
      "reaction_energy": 9.9,
      "barrier": 58.9,
      "error": 0.7,
      "type": "loss of ammonia"
    }
  ]
}
{
  "reactant": "CC[C@@H]1N(C)[C@@]1(O)F",
  "reactions_kcal_mol": [
    {
      "product": "CCC(NC)C(=O)F",
      "reaction_energy": -29.1,
      "barrier": 38.4,
      "error": 0.6
    }
  ]
}
{
  "reactant": "O=C1N[C@@H]2O[C@H]12",
  "reactions_kcal_mol": [
    {
      "product": "N=COC=C=O",
      "reaction_energy": -4.0,
      "barrier": 38.4,
      "error": 0.4
    },
    {
      "product": "O=CC1NC1=O",
      "reaction_energy": -7.5,
      "barrier": 44.5,
      "error": 0.4
    },
    {
      "product": "O=C1N[C]C1O",
      "reaction_energy": 11.1,
      "barrier": 51.7,
      "error": 0.4
    },
    {
      "product": "O=C1CO[C]N1",
      "reaction_energy": -17.0,
      "barrier": 54.4,
      "error": 0.4
    },
    {
      "product": "O=C1N=CC1O",
      "reaction_energy": -10.4,
      "barrier": 59.8,
      "error": 0.5
    },
    {
      "product": "OC1=[NH+][C-]2OC12",
      "reaction_energy": 59.8,
      "barrier": 113.9,
      "error": 0.4,
      "type": "[1,4] hydrogen shift"
    }
  ]
}
{
  "reactant": "CC(=S)[C@@]1(Br)C[C@@H]1N",
  "reactions_kcal_mol": [
    {
      "product": "CC1=C(Br)CC(N)S1",
      "reaction_energy": -25.2,
      "barrier": 16.7,
      "error": 0.6,
      "type": "[1,3] shift of a group"
    },
    {
      "product": "C/C(S)=C(Br)/C=C/N",
      "reaction_energy": -9.8,
      "barrier": 21.7,
      "error": 0.6
    },
    {
      "product": "C=C(N)/C(Br)=C(/C)S",
      "reaction_energy": -7.0,
      "barrier": 47.1,
      "error": 2.1
    },
    {
      "product": "C=C(S)[C@@]1(Br)C[C@@H]1N",
      "reaction_energy": 7.4,
      "barrier": 60.6,
      "error": 0.6,
      "type": "[1,3] hydrogen shift"
    }
  ]
}
{
  "reactant": "C=C(F)C(N)(Cl)N(C)C",
  "reactions_kcal_mol": [
    {
      "product": "C=C(F)C(=N)N(C)C.Cl",
      "reaction_energy": 6.1,
      "barrier": 5.7,
      "error": 0.6,
      "type": "loss of hydrogen chloride"
    },
    {
      "product": "C=CF.CN(C)C(=N)Cl",
      "reaction_energy": 11.8,
      "barrier": 71.6,
      "error": 0.7
    },
    {
      "product": "C#CC(N)(Cl)N(C)C.F",
      "reaction_energy": 26.4,
      "barrier": 84.5,
      "error": 0.6,
      "type": "loss of hydrogen fluoride"
    }
  ]
}
{
  "reactant": "CC(/C=N/N)=C(\\C)CO",
  "reactions_kcal_mol": [
    {
      "product": "C/C(C#N)=C(\\C)CO.N",
      "reaction_energy": -19.7,
      "barrier": 59.9,
      "error": 0.6,
      "type": "loss of ammonia"
    },
    {
      "product": "C/C(CO)=C(\\C)CN=N",
      "reaction_energy": 8.4,
      "barrier": 69.0,
      "error": 0.6,
      "type": "[1,3] hydrogen shift"
    },
    {
      "product": "C[C@@H](/C=N/N)[C@]1(C)CO1",
      "reaction_energy": 11.7,
      "barrier": 74.5,
      "error": 0.7
    }
  ]
}
{
  "reactant": "C[C@@H]1O[C@]1(F)Cl.OC1=CS1",
  "reactions_kcal_mol": [
    {
      "product": "CC(C(=O)F)C1=C(O)S1.Cl",
      "reaction_energy": -46.1,
      "barrier": 14.5,
      "error": 0.7
    }
  ]
}
{
  "reactant": "CCCOC(CS)N(C)[SiH3]",
  "reactions_kcal_mol": [
    {
      "product": "C/N=C/CS.CCCO[SiH3]",
      "reaction_energy": 3.5,
      "barrier": 38.5,
      "error": 0.7
    },
    {
      "product": "C=S.CCCOCN(C)[SiH3]",
      "reaction_energy": 30.5,
      "barrier": 80.7,
      "error": 0.7
    },
    {
      "product": "CCC.CN([SiH3])C(=O)CS",
      "reaction_energy": -13.3,
      "barrier": 98.4,
      "error": 2.1
    }
  ]
}
{
  "reactant": "CN/C(C)=C(/Cl)NOC",
  "reactions_kcal_mol": [
    {
      "product": "C/N=C(\\C)C(=N)Cl.CO",
      "reaction_energy": -27.6,
      "barrier": 15.6,
      "error": 0.7,
      "type": "loss of methanol"
    }
  ]
}
{
  "reactant": "[BH3-]O/C(Cc1ccccc1)=[S+]\\C",
  "reactions_kcal_mol": [
    {
      "product": "BO[C@@]1(SC)CC2=CC=CC[C@H]21",
      "reaction_energy": 13.1,
      "barrier": 59.5,
      "error": 1.0
    },
    {
      "product": "[BH3-][OH+]/C(=C\\c1ccccc1)SC",
      "reaction_energy": 20.0,
      "barrier": 73.3,
      "error": 0.8,
      "type": "[1,3] hydrogen shift"
    },
    {
      "product": "[BH3-]OC(/C=C1/C=CC=CC1)=[S+]\\C",
      "reaction_energy": 26.8,
      "barrier": 91.7,
      "error": 0.9,
      "type": "hydrogen shift"
    }
  ]
}
{
  "reactant": "C[C@@H](CBr)[C@H]1[C@H](C)N1C",
  "reactions_kcal_mol": [
    {
      "product": "C[CH-]/[N+](C)=C\\C(C)CBr",
      "reaction_energy": 21.9,
      "barrier": 50.8,
      "error": 0.7,
      "type": "ring opening"
    },
    {
      "product": "CNC(C)/C=C(\\C)CBr",
      "reaction_energy": -9.4,
      "barrier": 65.8,
      "error": 0.6
    },
    {
      "product": "C=N[C@H](CC)[C@@H](C)CBr",
      "reaction_energy": -12.1,
      "barrier": 69.2,
      "error": 0.6
    },
    {
      "product": "C=C[C@@H](NC)[C@@H](C)CBr",
      "reaction_energy": -5.1,
      "barrier": 70.8,
      "error": 0.6
    }
  ]
}